Addition, calculated (gas phase, electronic energies; relative to separate molecules; closed-shell steps only)

barrier, reaction energy in kcal/mol
C1=CCC=C1.N#C/C=C\CF | N#CC(CCF)C1C=CC=C1 | 28.7 ± 0.8 | -25.2 ± 0.8
CC(=O)C(O)P.COC(O)N=N | CO[C@@H](O)NNP[C@H](O)C(C)=O | 33.8 ± 2.2 | -29.0 ± 0.8
CC(=O)O.N#C/C=C\C1CO1 | CC(=O)O[C@@H](CC#N)[C@H]1CO1 | 34.0 ± 0.8 | -14.4 ± 0.8
N#C/C=C/C1CO1.NO | N#CC[C@@H](NO)[C@@H]1CO1 | 39.2 ± 0.6 | -20.9 ± 0.6
CS.N#C/C=C\Cc1ccccc1 | CSC(CC#N)Cc1ccccc1 | 47.1 ± 0.9 | -22.2 ± 0.9
C1=CCC=C1.C=CC#N | C=C/C=N/C1C=CC=C1 | 47.9 ± 0.7 | 0.2 ± 0.6
Cl.N#C/C=C/C1CO1 | N#C[C@@H](Cl)C[C@H]1CO1 | 51.8 ± 0.6 | -12.4 ± 0.6
N#C/C=C\CCl.[SiH4] | [SiH3]/N=C/C=C\CCl | 53.1 ± 0.5 | -20.7 ± 0.5
CP(C)C.N#C/C=C/[N+](=O)[O-] | CP(C)CC(C#N)/C=[N+](/[O-])O | 54.6 ± 0.8 | -11.7 ± 0.8
N#C/C=C\CCl.O | N=C=CC(O)CCl | 54.8 ± 0.5 | 11.6 ± 0.5
BC.C=C(C)/C=C/C#N | C=C(C)C(BC)C=C=N | 56.0 ± 0.7 | -1.6 ± 0.6
C=COC.N#C/C=C/C(F)F | COCCN=C=C=CC(F)F | 58.3 ± 0.8 | 22.3 ± 0.8
C=CC#N.Nc1ccccc1 | N=C=CCc1ccccc1N | 58.7 ± 0.8 | -1.0 ± 0.8
CN(C)/C=C/C#N.c1ccncc1 | CN(C)CC=C=Nc1ccccn1 | 80.2 ± 2.2 | 10.9 ± 0.9
C=CC#N.CNC | CC=C=NN(C)C | 85.0 ± 0.5 | 21.4 ± 0.5